Loss of ammonia, calculated (gas phase, no zero-point energy; products apart; closed-shell steps only; machine-learned potential, ±0.03 eV)

(barrier, reaction energy; eV)
- NCSC#CN(N)P → N.NCSC#CN=P: 2.09, -0.37
- CCC(C)C#CCSN → CCC(C)C#CC=S.N: 2.35, +0.37
- CCC(N)(NN)C(C)=N → CC/C(=N/N)C(C)=N.N: 2.37, +0.21
- CP/N=C(\CN)OCN → C=C(/N=P/C)OCN.N: 2.39, +1.07
- C[C@@]1(N)CO[C@@H](N)C1 → CC1(N)C=COC1.N: 3.08, +0.82
- CCC(C)C(N)N → CC/C(C)=C\N.N: 3.20, +0.55
- CSCC(C)(CCl)N(C)N → C=NC(C)(CCl)CSC.N: 3.20, -0.40
- CCC(C)C(N)N → CC/C(C)=C/N.N: 3.29, +0.55
- CC(N)CC(Cl)(Cl)C(C)C → C=CCC(Cl)(Cl)C(C)C.N: 3.32, +0.73
- CCC(N)(NN)C(C)=N → C/C=C(\NN)C(C)=N.N: 3.43, +0.66